Calculated reactions and barriers (electronic energies, gas phase; reactants and products apart; closed-shell steps only; machine-learned potential, ±2 kJ/mol)

C/C([OH:1])=[C:2]1/NS1.CS[C:4](NN)=[CH2:3] → CS[C@@:4](NN)([C@@:2]1(C(C)=[O:1])NS1)[CH3:3] (addition): broken O1–H5; formed C2–C4, H5–C3; reaction energy -187 kJ/mol; barrier 102 kJ/mol

COC([S:3][S:2]C=[CH2:1])=[O:4] → COC(=[S:3])[O:4][CH2:1]C=[S:2] ([3,3] sigmatropic shift): broken S2–S3; formed C1–O4; reaction energy 78 kJ/mol; barrier 186 kJ/mol

C=[CH:1][S:2][S:3]C(OC)=[O:4] → C=[C:1]=[S:2].COC(=[S:3])[OH:4] (fragmentation): broken C1–H5, S2–S3; formed O4–H5; reaction energy 127 kJ/mol; barrier 247 kJ/mol

C[O:5][C:4](=O)[S:3][S:2]C=[CH2:1] → C[O:5][CH2:1]C=[S:2].O=[C:4]=[S:3] (fragmentation): broken S2–S3, C4–O5; formed C1–O5; reaction energy 53 kJ/mol; barrier 260 kJ/mol

CO[C:4](=O)[S:3]S[CH:2]=[CH2:1] → CO[C:4](=O)[CH2:1][CH:2]1S[S:3]1 (rearrangement): broken S3–C4; formed C1–C4, C2–S3; reaction energy -22 kJ/mol; barrier 262 kJ/mol

C=CSS[C:1](=[O:2])[O:3][CH3:4] → C=CSS[C:1][OH:2].[O:3]=[CH2:4] (loss of formaldehyde): broken C1–O3, C4–H5; formed O2–H5; reaction energy 288 kJ/mol; barrier 406 kJ/mol

C[C@H]1N=C(Cl)[C@@](C)(F)C([NH2:2])=[CH:1]1 → C[C@H]1N=C(Cl)[C@@](C)(F)C(=[NH:2])[CH2:1]1 ([1,3] hydrogen shift): broken N2–H3; formed C1–H3; reaction energy 4 kJ/mol; barrier 292 kJ/mol